Loss of methanethiol: 4 computed examples (electronic energies, gas phase; products apart; closed-shell steps only)

(barrier, reaction energy; kJ/mol)
CSN(C)C(C)(N)C(C)C | C=NC(C)(N)C(C)C.CS | 254 ± 9 | +38 ± 3
CSC1(C)CC=C(C)C1 | CC1=CCC(C)=C1.CS | 265 ± 3 | +75 ± 3
CSC1(C)CC=C(C)C1 | C=C1CC=C(C)C1.CS | 287 ± 9 | +101 ± 3
CSCNC=C=S | C=NC=C=S.CS | 220 ± 2 | +74 ± 2